Isomers by computed energy, kJ/mol (gas phase, no zero-point energy; best shapes found; ±2 kJ/mol)

| isomer | energy |
|---|---|
| C/N=C(\N)CONC | 0 |
| CNO/C=C(\N)NC | 47 |
| CNC1(N)CON1C | 55 |